Isomers, calculated energies in kJ/mol (electronic energies, gas phase; best shapes found)

| isomer | energy |
|---|---|
| CC1=C(C(C)O)CCC1 | 0 |
| CC1=CCC[C@@H]1[C@@H](C)O | 7 ± 2 |
| C=C[C@H]1CCC[C@@]1(C)O | 13 ± 2 |
| C[C@H]1O[C@]2(C)CCC[C@H]12 | 16 ± 2 |
| C/C=C/CCCC(C)=O | 18 ± 2 |
| C=C1CCC[C@@H]1[C@@H](C)O | 22 ± 2 |
| C=C1CCCCC(C)O1 | 31 ± 2 |

---

| isomer | energy |
|---|---|
| C=C1C(CC)=PCNC1C=N | 0 |
| C=C=C(CC)P1CNC=CN1 | 4 ± 3 |
| C=CC(CC)=P1=NC=CNC1 | 69 ± 3 |
| C=C/C(CC)=[P+]1\C[N-]C=CN1 | 102 ± 9 |

---

| isomer | energy |
|---|---|
| CCC1(C)CC[SiH2]C1 | 0 |
| CC/C(C)=C\C[SiH2]C | 45 ± 2 |
| C=CC(C)(CC)C[SiH3] | 103 ± 2 |

---

| isomer | energy |
|---|---|
| C=C/C(=C\C(=S)NO)C(N)[SiH3] | 0 |
| CC1=C([C@H](N)[SiH3])[C@H]1C(=S)NO | 90 ± 3 |
| C=C=C(/C=C(\S)NO)C(N)[SiH3] | 124 ± 3 |
| C=C=C(/C=C(\[S-])[NH2+]O)C(N)[SiH3] | 175 ± 3 |

---

| isomer | energy |
|---|---|
| C=C/C(Br)=C/C=C/F | 0 |
| C=C/C(Br)=C\C=C\F | 7 ± 2 |
| C=CC(Br)=C=CCF | 77 ± 2 |
| C/C=C(/Br)C#CCF | 77 ± 2 |
| CC1C(Br)=C1/C=C/F | 139 ± 2 |

---

| isomer | energy |
|---|---|
| CC(=O)CCNC(C)F | 0 |
| C/C(O)=C/CNC(C)F | 45 ± 3 |
| C=C(O)CCNC(C)F | 55 ± 3 |

---

| isomer | energy |
|---|---|
| S=C1O[C@H](Cl)C[C@@]1(Cl)Br | 0 |
| S=C1OCC(Cl)(Cl)C1Br | 4 ± 3 |
| S=C1OC[C@H](Cl)[C@@]1(Cl)Br | 12 ± 3 |
| ClSC1=C(Br)C(Cl)CO1 | 56 ± 3 |
| S=C1OC[C@@]1(Cl)[C@H](Cl)Br | 66 ± 3 |
| O=C[C@H](Cl)[C@@](Cl)(Br)C=S | 76 ± 3 |

---

| isomer | energy |
|---|---|
| Cl[Si@@H]1OCSC[C@@H]2CCC[C@@H]21 | 0 |
| Cl[SiH2][C@]12CCC[C@H]1CSCO2 | 188 ± 3 |
| OCSCC1CCC=C1[SiH2]Cl | 200 ± 3 |
| C=C1CCCC1(OCS)[SiH2]Cl | 265 ± 3 |

---

| isomer | energy |
|---|---|
| CC/C=C(/C=O)CO | 0 |
| CC/C=C(\C=O)CO | 8 ± 1 |
| CC1C/C(=C\O)CO1 | 8 ± 1 |
| C/C=C/C(=C\O)CO | 42 ± 1 |

---

| isomer | energy |
|---|---|
| CN[C@H]1CN[C@@H](C)NC1=O | 0 |
| CN[C@H]1CN[C@@H](C)N1C=O | 26 ± 3 |
| CN[C@H]1CN[C@@H](C)N=C1O | 36 ± 3 |
| C=CNC(=O)C(CN)NC | 46 ± 3 |
| CNC(C=O)CNC(C)=N | 88 ± 3 |
| CN[C@H]1CN2[C@@H](C)N[C@@]12O | 206 ± 3 |
| CNC1=C([O-])NC(C)[NH2+]C1 | 218 ± 3 |